Calculated start, saddle point and product (electronic energies, gas phase; ±3 kJ/mol)

C#C/C=C(C)\C=N\C(C)C → CC1=CN(C(C)C)C=C=C1 (ring closure (ring of 6))

23
reactant, positions in Å
C 0.86 1.62 2.84
C 1.07 0.51 2.41
C 1.39 -0.82 2.04
C 1.10 -1.45 0.88
C 1.55 -2.86 0.64
C 0.37 -0.84 -0.24
N -0.28 0.26 -0.16
C -0.95 0.72 -1.37
C -0.37 2.07 -1.75
C -2.44 0.82 -1.08
H 0.65 2.61 3.17
H 1.94 -1.38 2.78
H 2.08 -3.25 1.50
H 2.20 -2.92 -0.23
H 0.69 -3.51 0.44
H 0.40 -1.41 -1.18
H -0.78 0.01 -2.19
H -0.52 2.78 -0.93
H 0.70 2.00 -1.95
H -0.86 2.46 -2.64
H -2.97 1.17 -1.96
H -2.84 -0.15 -0.80
H -2.61 1.51 -0.26

23
transition state, 93 kJ/mol above the reactant
C 0.45 1.11 1.68
C 1.09 0.29 2.40
C 1.43 -1.06 2.05
C 1.09 -1.61 0.85
C 1.44 -3.02 0.49
C 0.37 -0.86 -0.16
N -0.04 0.36 -0.03
C -0.79 0.97 -1.13
C -0.24 2.35 -1.41
C -2.27 1.01 -0.75
H 0.04 2.10 1.59
H 1.98 -1.68 2.75
H 1.98 -3.50 1.30
H 2.06 -3.06 -0.40
H 0.54 -3.61 0.28
H 0.16 -1.38 -1.10
H -0.67 0.34 -2.03
H -0.39 3.01 -0.55
H 0.83 2.31 -1.62
H -0.75 2.79 -2.27
H -2.84 1.48 -1.55
H -2.65 0.01 -0.59
H -2.40 1.59 0.16

23
product, -13 kJ/mol relative to the reactant
C 0.11 0.81 1.29
C 0.80 0.20 2.34
C 1.28 -1.07 1.97
C 1.09 -1.67 0.71
C 1.63 -3.03 0.38
C 0.38 -0.96 -0.23
N -0.10 0.26 0.06
C -0.85 1.01 -0.98
C -0.12 2.30 -1.33
C -2.28 1.25 -0.54
H -0.33 1.80 1.38
H 1.84 -1.65 2.69
H 2.23 -3.41 1.20
H 2.27 -3.00 -0.51
H 0.83 -3.74 0.18
H 0.19 -1.33 -1.23
H -0.84 0.36 -1.85
H -0.13 3.00 -0.49
H 0.92 2.11 -1.60
H -0.62 2.78 -2.17
H -2.83 1.74 -1.34
H -2.77 0.31 -0.31
H -2.32 1.88 0.34

Bond lengths, start to saddle to product (Å; atoms in order): C1–N7 3.49, 1.93, 1.36